Loss of ammonia, calculated reaction energy and barrier (gas phase, no zero-point energy; products apart; closed-shell steps only; machine-learned potential, ±0.5 kcal/mol)

(reaction energy, barrier; kcal/mol)
- NC(O)CBr → N.O=CCBr: +14, 40
- C=C(CC)[C@@](N)(O)[C@](C)(N)F → C=C(CC)C(=O)C(C)(N)F.N: +10, 41
- C/C=N\C(=O)CSN → C/C=N\C(=O)C=S.N: +13, 50
- NC(=O)CCO → N.O=C1CCO1: +24, 60
- NSCC/N=C1\COCO1 → N.S=CC/N=C1\COCO1: +13, 62
- CC=C1CC(C)(N)C1 → C/C=C1\C=C(C)C1.N: +17, 67
- NO[C@@]1(Cl)C[C@H](N)CO1 → N.NOC1(Cl)C=CCO1: +17, 67
- NCCC(O)O → C=CC(O)O.N: +20, 71
- C/C=C(/C)C(C)(N)S → C=C(S)/C(C)=C\C.N: +12, 73
- C=C(CBr)C(C)N → C=CC(=C)CBr.N: +14, 75
- CN(C)CC(N)O → CN(C)/C=C/O.N: +22, 79
- CC(O)CN → CC1CO1.N: +29, 81